Easiest reactions found, calculated (gas phase, electronic energies; reactants and products apart; closed-shell steps only; from a machine-learned potential)

{"reactant": "C=C1C#CC=C1.ON1C=C1", "reactions_kcal_mol": [{"product": "C=C1C=CC(O)=C1C1C=N1", "barrier": -1, "reaction_energy": -169, "error": 1}]}

---

{"reactant": "CC(C)ONCCO", "reactions_kcal_mol": [{"product": "CC(C)=O.NCCO", "barrier": 57, "reaction_energy": -31, "error": 2, "type": "loss of acetone"}, {"product": "CC(C)O.N=CCO", "barrier": 59, "reaction_energy": -21, "error": 1}, {"product": "C=CC.OCCNO", "barrier": 74, "reaction_energy": 21, "error": 1, "type": "loss of propene"}]}

---

{"reactant": "C/C(S)=C/O.C=C(C)C1=CON1", "reactions_kcal_mol": [{"product": "C=C(C)[C@H]1NO[C@@H]1[C@H](O)C(C)=S", "barrier": 26, "reaction_energy": -23, "error": 1, "type": "addition"}, {"product": "CC1=C2NO[C@H]2[C@@H](O)[C@@](C)(S)C1", "barrier": 26, "reaction_energy": -32, "error": 1, "type": "[4+2] cycloaddition"}, {"product": "C/C(=C/O)SC/C(C)=C1\\CON1", "barrier": 32, "reaction_energy": -18, "error": 1, "type": "addition"}, {"product": "C[C@H](C[C@@](C)(S)C=O)C1=CON1", "barrier": 35, "reaction_energy": -23, "error": 1, "type": "addition"}, {"product": "C/C(S)=C/OCC(C)C1=CON1", "barrier": 61, "reaction_energy": -8, "error": 1, "type": "addition"}]}

---

{"reactant": "CNCC/C(C)=C(\\O)OC", "reactions_kcal_mol": [{"product": "CNCCC(C)=C=O.CO", "barrier": 44, "reaction_energy": 14, "error": 1, "type": "loss of methanol"}, {"product": "C=C(C)C(O)OC.C=NC", "barrier": 55, "reaction_energy": 19, "error": 1}]}

---

{"reactant": "CCC#C[C@H]1C(=O)[C@H]1C", "reactions_kcal_mol": [{"product": "C=CC(=O)C=C=CCC", "barrier": 47, "reaction_energy": -22, "error": 2}]}

---

{"reactant": "N#CC1=CCN[C@H]2N[C@H]2O1", "reactions_kcal_mol": [{"product": "N#CC(=O)CCNC1C=N1", "barrier": 43, "reaction_energy": 6, "error": 1}, {"product": "N#CC1=CCNC(=N)CO1", "barrier": 63, "reaction_energy": -26, "error": 1}, {"product": "N#C/C1=C/CNC/N=C/O1", "barrier": 64, "reaction_energy": -9, "error": 1}, {"product": "[CH]N/C=N\\C/C=C(\\O)C#N", "barrier": 72, "reaction_energy": 26, "error": 1}, {"product": "N=C=C1O[C@@H]2N[C@@H]2N2C[C@@H]12", "barrier": 103, "reaction_energy": 38, "error": 1}]}

---

{"reactant": "C=C1NN=C1Cl.C[Si@@]12C[C@@H]1C2", "reactions_kcal_mol": [{"product": "C=CC[Si-](C)[NH+]1N=C(Cl)C1=C", "barrier": 10, "reaction_energy": -12, "error": 1}]}

---

{"reactant": "C=C(ONC)/C(C)=C/N", "reactions_kcal_mol": [{"product": "C=N.CC(=O)/C(C)=C/N", "barrier": 28, "reaction_energy": -34, "error": 1}]}